Substituent effects on [R]CC(=O)OC with bromide (substitution at carbon), computed (gas phase, electronic energies; relative to the pair in contact; products in contact; closed-shell steps only; lowest routes found; ±0.8 kcal/mol)

R = cyanomethyl: COC(=O)CCC#N.[Br-] → CBr.N#CCCC(=O)[O-]

| R | barrier relative to R = H (kcal/mol) | reaction energy (kcal/mol) |
|---|---|---|
| cyanomethyl | -45.5 | 8.6 |
| carboxy | -43.7 | 10.1 |
| 2-furyl | -43.6 | 11.3 |
| trifluoromethyl | -42.7 | 10.9 |
| 2-thienyl | -42.4 | 12.3 |
| mercapto | -1.2 | 12.9 |
| H | 0.0 | 16.8 |
| 4-(trifluoromethyl)phenyl | 0.5 | 17.1 |
| 4-chlorophenyl | 0.6 | 15.7 |
| 4-methoxyphenyl | 1.5 | 16.9 |
| dihydroxyboryl | 6.3 | 18.8 |
| methylsulfonyl | 7.1 | 20.4 |
(R = H: 65.8 kcal/mol)